Easiest reactions found, calculated (gas phase, electronic energies; relative to separate molecules; products apart, ions in contact; closed-shell steps only)

From C[C@@]12CCOC[C@H]1O2
1. CC1=[O+][CH-]COCC1; ΔE -10 ± 1 kJ/mol, barrier 62 ± 1 kJ/mol  (ring opening)
2. CC1(C=O)CCOC1; ΔE -258 ± 1 kJ/mol, barrier 80 ± 8 kJ/mol
3. CC(=O)C1CCOC1; ΔE -276 ± 1 kJ/mol, barrier 108 ± 8 kJ/mol

From CSP12=CC1(C)N2.O=CC1OCS1
1. CSP12=CC1(C)N2C(O)C1OCS1; ΔE -78 ± 4 kJ/mol, barrier 107 ± 4 kJ/mol  (addition)

From C#CCC(=O)C(C)CBr
1. CC(CBr)c1ccco1; ΔE -127 ± 3 kJ/mol, barrier 250 ± 3 kJ/mol
2. C=C=CC(=O)C(C)CBr; ΔE -18 ± 3 kJ/mol, barrier 265 ± 3 kJ/mol  ([1,3] shift of a group)
3. C=C=CCC(C)C(=O)Br; ΔE -29 ± 3 kJ/mol, barrier 267 ± 3 kJ/mol
4. C[C@@H](CBr)[C@@H]1C=C=CO1; ΔE 173 ± 3 kJ/mol, barrier 273 ± 3 kJ/mol
5. C[C@@H](CBr)[C@H]1C=C=CO1; ΔE 177 ± 3 kJ/mol, barrier 281 ± 3 kJ/mol

From C=N/N=C(\C=C(O)O)C(=C)C
1. C=NN1/C(=C/C(=O)O)C1(C)C; ΔE 51 ± 3 kJ/mol, barrier 168 ± 3 kJ/mol
2. C=N/N=C(\C=C=O)C(=C)C.O; ΔE 89 ± 3 kJ/mol, barrier 242 ± 3 kJ/mol  (loss of water)
3. C=N/N=C1\C=C(O)OCC1C; ΔE -23 ± 3 kJ/mol, barrier 284 ± 3 kJ/mol

From CC(Br)C(N)N
1. CC(N)C=[NH2+].[Br-]; ΔE 44 ± 2 kJ/mol, barrier 154 ± 2 kJ/mol  (loss of bromide)
2. Br.C=CC(N)N; ΔE 107 ± 2 kJ/mol, barrier 216 ± 2 kJ/mol  (loss of hydrogen bromide)
3. CC(Br)C=N.N; ΔE 65 ± 2 kJ/mol, barrier 232 ± 2 kJ/mol  (loss of ammonia)
4. C[C@@H]1[NH2+][C@@H]1N.[Br-]; ΔE 76 ± 2 kJ/mol, barrier 236 ± 2 kJ/mol  (loss of bromide)
5. Br.CC=C(N)N; ΔE 66 ± 2 kJ/mol, barrier 237 ± 2 kJ/mol  (loss of hydrogen bromide)
6. C[C-](Br)C(N)[NH3+]; ΔE 257 ± 2 kJ/mol, barrier 285 ± 2 kJ/mol  ([1,3] hydrogen shift)

From CN(NS)C(C)(C)CN
1. C[NH+](N[S-])C(C)(C)CN; ΔE 62 ± 3 kJ/mol, barrier 118 ± 3 kJ/mol  ([1,3] hydrogen shift)